Calculated reactions, lowest barriers found (gas phase, electronic energies; products apart; ±3 kJ/mol)

reaction, barrier, reaction energy (kJ/mol)
CP(C)CC(=O)OC(=O)C[SiH3] -> C=C=O.CP(C)CC(=O)O[SiH3] | 134 | 24
CP(C)CC(=O)OC(=O)C[SiH3] -> CP(C)C=C=O.O=C(O)C[SiH3] | 151 | 87
CP(C)CC(=O)OC(=O)C[SiH3] -> CP(C)CC(=O)O.O=C=C[SiH3] | 158 | 77
CP(C)CC(=O)OC(=O)C[SiH3] -> CP(C)CC(=O)O/C(O)=C/[SiH3] | 287 | 58
CP(C)CC(=O)OC(=O)C[SiH3] -> CP(C)/C=C(\O)OC(=O)C[SiH3] | 315 | 62
CC(=O)CCC(=O)OC(=O)CCCO -> CC(=O)CCC(=O)O.O=C=CCCO | 181 | 112
CC(=O)CCC(=O)OC(=O)CCCO -> C/C(O)=C/CC(=O)OC(=O)CCCO | 309 | 44
CC(=O)CCC(=O)OC(=O)CCCO -> CC(=O)CCC(=O)O/C(O)=C/CCO | 327 | 57
CC(=O)CCC(=O)OC(=O)CCCO -> C=C=O.CCC(=O)OC(=O)CCCO | 379 | 125
CC(=O)CCC(=O)OC(=O)CCCO -> C.O=C=CCC(=O)OC(=O)CCCO | 387 | 129
CC(=O)CCC(=O)OC(=O)CCCO -> C=O.CCC(=O)OC(=O)CCC(C)=O | 410 | 84
C#CCCC(=O)OC(=O)C[N+](=O)[O-] -> C#CCCC(=O)O[N+](=C)[O-].O=C=O | 169 | -9
C#CCCC(=O)OC(=O)C[N+](=O)[O-] -> C#CCCC(=O)OC(=O)/C=[N+](\[O-])O | 248 | 42
C#CCCC(=O)OC(=O)C[N+](=O)[O-] -> C#CCCC(=O)OC(=O)/C=[N+](/[O-])O | 249 | 26
C#CCCC(=O)OC(=O)C[N+](=O)[O-] -> C#CCCC(=O)OC(=O)O[N+](=C)[O-] | 263 | 58
C#CCCC(=O)OC(=O)C[N+](=O)[O-] -> C#CCCC(=O)OC(=O)CON=O | 286 | -3
CC(=O)CCC(=O)OC(=O)CS -> CC(=O)CCC(=O)O.O=C=CS | 169 | 100
CC(=O)CCC(=O)OC(=O)CS -> CC(=O)CC=C=O.O=C(O)CS | 173 | 115
CC(=O)CCC(=O)OC(=O)CS -> CC1=CCC(=O)OC(O)(CS)O1 | 181 | 59
CC(=O)CCC(=O)OC(=O)CS -> CC1=CCC(O)(OC(=O)CS)O1 | 221 | 28
CC(=O)CCC(=O)OC(=O)CS -> C=C(O)CCC(=O)OC(=O)CS | 298 | 56
CC(=O)CCC(=O)OC(=O)CS -> C/C(O)=C/CC(=O)OC(=O)CS | 315 | 45